Computed reactions, easiest found (gas phase, electronic energies; products apart; closed-shell steps only; ±0.03 eV)

Reactant: CC(C)C(C)CN=C=O
Product: C=C(C)C(C)C.N#CO
Barrier: 2.60 eV
Reaction energy: 1.73 eV

Reactant: CC(C)C(C)CN=C=O
Product: C=NC=O.CC=C(C)C
Barrier: 2.97 eV
Reaction energy: 1.83 eV

Reactant: CC(C)C(C)CN=C=O
Product: C=CC(C)C.C=NC=O
Barrier: 3.19 eV
Reaction energy: 1.96 eV

Reactant: CC(C)C(C)CN=C=O
Product: CC(C)C1(C)CN1C=O
Barrier: 3.38 eV
Reaction energy: 1.07 eV

Reactant: CC(C)C(C)CN=C=O
Product: CC(C)C1CN=C(O)C1
Barrier: 3.46 eV
Reaction energy: -0.05 eV

Reactant: CC(C)C(C)CN=C=O
Product: CC1CN=C(O)C1(C)C
Barrier: 3.48 eV
Reaction energy: -0.12 eV

Reactant: CC(C)C(C)CN=C=O
Product: CC1CNC(=O)C1(C)C
Barrier: 3.67 eV
Reaction energy: -0.66 eV

Reactant: CC(C)C(C)CN=C=O
Product: C[C@@H]1CN(C=O)C[C@@H]1C
Barrier: 3.87 eV
Reaction energy: -0.13 eV

Reactant: CC(C)C(C)CN=C=O
Product: C[C@@H]1CC(=O)NC[C@@H]1C
Barrier: 3.93 eV
Reaction energy: -0.60 eV